Calculated relative energies of isomers, kcal/mol (gas phase, no zero-point energy; best shapes found; machine-learned potential, ±0.6 kcal/mol)

| isomer | energy |
|---|---|
| CCSC(=O)CCO | 0 |
| CCOC(=S)CCO | 13 |
| CCS/C(O)=C/CO | 19 |
| CCSC1(O)CCO1 | 24 |

---

| isomer | energy |
|---|---|
| N#CCC(=N)Cl | 0 |
| N#CC(Cl)C=N | 11 |
| N#CC/C=N\Cl | 28 |

---

| isomer | energy |
|---|---|
| C=CC(=C)C/N=C\CS | 0 |
| SC/C=N\CC1=CCC1 | 10 |
| C=C=CCC(CS)N=C | 12 |

---

| isomer | energy |
|---|---|
| COC[N+]#CCC1CS1 | 0 |
| C=C(S)CC#[N+]COC | 2 |
| C=C=[N+](CC=S)COC | 24 |